Lowest calculated barriers found (electronic energies, gas phase; reactants and products apart; closed-shell steps only)

product, reaction energy, barrier (eV)

C=C/C=C/OC.N/C=C/C=O
CO[C@@H]1C=CC[C@@H](C=O)[C@@H]1N	-1.25 ± 0.03	1.07 ± 0.03
C=C[C@@H]1[C@@H](OC)OC=C[C@@H]1N	-0.73 ± 0.03	1.17 ± 0.03
CO/C=C/[C@@H]1COC=C[C@H]1N	-0.60 ± 0.03	1.50 ± 0.03
Br.COc1ccc(/C=C/C=O)cc1
COc1ccc(C(Br)/C=C\O)cc1	-0.30 ± 0.04	0.14 ± 0.04
COc1ccc(/C=C/C(O)Br)cc1	-0.34 ± 0.04	0.47 ± 0.04
COC1=CCC(Br)(/C=C/C=O)C=C1	0.69 ± 0.04	1.84 ± 0.04
COC1=CC=C(/C=C/C=O)CC1Br	0.37 ± 0.04	1.90 ± 0.04
CBCSC(C)=C=C=NC
CBCN(C)C#CC(C)=S	0.15 ± 0.03	3.21 ± 0.03
O=C/C=C\F.c1cc[nH]c1
O=C[C@@H]1[C@H](F)[C@@H]2C=C[C@H]1N2	-0.19 ± 0.03	1.05 ± 0.03
O/C=C\C(F)n1cccc1	-0.74 ± 0.03	1.15 ± 0.03
F/C=C\[C@@H]1O[C@@H]2C=C[C@H]1N2	0.59 ± 0.03	1.23 ± 0.03
O=C=C[C@@H](F)[C@@H]1C=CNC1	-0.04 ± 0.03	1.92 ± 0.03
O=CC[C@@H](F)[C@@H]1C=CN=C1	-0.31 ± 0.03	2.16 ± 0.03
O=C/C=C(\F)C1C=CCN1	0.00 ± 0.03	2.33 ± 0.03
O=C/C(=C\F)C1C=CCN1	0.10 ± 0.03	2.48 ± 0.03
C=CO.O=C/C=C\C1CO1
O=CC[C@@H](O)/C=C\[C@H]1CO1	-0.96 ± 0.02	0.62 ± 0.02
O=CC[C@@H](O)/C=C\[C@@H]1CO1	-0.89 ± 0.02	0.64 ± 0.02
O[C@@H]1C[C@@H]([C@H]2CO2)C=CO1	-1.49 ± 0.02	0.85 ± 0.02
C=CO[C@@H](/C=C\O)[C@@H]1CO1	-0.35 ± 0.02	1.00 ± 0.02
O/C=C\[C@@H](/C=C/O)[C@H]1CO1	-0.74 ± 0.02	1.37 ± 0.02
O[C@@H]1COC=C[C@@H]1[C@@H]1CO1	-1.18 ± 0.02	1.53 ± 0.02
C[C@@H](O)[C@@H](C=C=O)[C@H]1CO1	-1.08 ± 0.02	1.96 ± 0.02
C=CO[C@@H](CC=O)[C@@H]1CO1	-0.61 ± 0.02	1.98 ± 0.02
C[C@@H](O)[C@H](C=C=O)[C@@H]1CO1	-1.01 ± 0.02	2.14 ± 0.02
CC(=O)O.O=C/C=C/[SiH3]
CC(=O)OC([SiH3])CC=O	-0.37 ± 0.03	1.37 ± 0.03
CC(=O)OC(C=O)C[SiH3]	-0.52 ± 0.03	1.56 ± 0.03
O=C(O)CC([SiH3])/C=C\O	-0.65 ± 0.03	2.27 ± 0.03
CN(C)C.NCCCO
CCCN.O.[CH]N(C)C	1.87 ± 0.03	4.23 ± 0.03
C[Si](C)(C)/C=C/C=O.NO
C[Si](C)(C)C(CC=O)NO	-0.73 ± 0.03	1.82 ± 0.03
C[Si](C)(C)CC(C=O)NO	-0.81 ± 0.03	1.94 ± 0.03
C=CC=O.C[Si](C)(C)ON	-0.99 ± 0.03	1.97 ± 0.03
C[Si](C)(C)[C@@H](O)[C@H](N)C=O	-2.13 ± 0.03	2.18 ± 0.09
CC(=O)O.NCC(F)(F)F
CC(O)(O)NCC(F)(F)F	0.13 ± 0.03	1.76 ± 0.03
CC(=O)NCC(F)(F)F.O	-0.09 ± 0.03	1.99 ± 0.03
F[C@@H]1N[C@H]1N=S.N#CC1BN1
F[C@@H]1N/C1=N\S/N=C/[C@@H]1BN1	-0.31 ± 0.09	1.36 ± 0.09
CC#C/C=C/C=O.O=CO
C/C(=C\C=C\C=O)OC=O	-1.14 ± 0.02	1.52 ± 0.02
CC#CC(/C=C\O)C(=O)O	-0.65 ± 0.02	1.91 ± 0.02
CC1=C=C[C@@H](C=O)O[C@H]1O	0.93 ± 0.02	2.05 ± 0.02
CC(=C=C=CC=O)C(O)O	0.40 ± 0.02	2.06 ± 0.02
CC#CC/C=C\OC(=O)O	-0.69 ± 0.02	2.14 ± 0.02
C/C(=C/C=C/C=O)OC=O	-1.19 ± 0.02	2.47 ± 0.02
CC(=C=CCC=O)C(=O)O	-1.02 ± 0.02	2.54 ± 0.02
C#N.NCc1ccc(F)cc1
NC[C@]12C=C[C@](F)(C=C1)C=N2	0.91 ± 0.04	1.90 ± 0.03
NCC1=C[C@@H]2C=N[C@H]1C=C2F	1.05 ± 0.03	1.97 ± 0.03
NCC1=C[C@@H]2N=C[C@H]1C=C2F	1.04 ± 0.03	2.02 ± 0.03
N=CNCc1ccc(F)cc1	-0.71 ± 0.03	2.18 ± 0.03
N=CC1C=C(F)C=C/C1=C/N	0.41 ± 0.03	2.20 ± 0.03
N#CC1C=C(F)CC=C1CN	0.16 ± 0.03	2.39 ± 0.04
N#CC1C=C(CN)CC=C1F	0.27 ± 0.03	2.49 ± 0.03